Loss of hydrogen fluoride, calculated barrier and reaction energy (electronic energies, gas phase; products apart; closed-shell steps only)

(barrier, reaction energy; kcal/mol)
C[C@H]1CC(N)=C[C@]2(N)N[C@]12F | CC1CC(N)=CC(=N)C1=N.F | 12.4 ± 0.8 | -12.5 ± 0.8
C=C(Br)CC(F)NC | C=C(Br)C/C=N\C.F | 39.1 ± 0.6 | 17.2 ± 0.6
CS[C@H](NOO)[C@H](O)F | CSC(C=O)NOO.F | 43.8 ± 0.6 | 12.4 ± 0.6
C=C(C)CNC(=O)C(N)F | C=C(C)CNC(=O)C=N.F | 43.9 ± 0.7 | 12.6 ± 0.7
CCN1O[C@H](Cl)OC[C@@H]1F | CCN1C=COC(Cl)O1.F | 47.8 ± 0.7 | 16.4 ± 0.7
O/C(F)=C\P | F.O=C=CP | 49.6 ± 0.3 | 7.6 ± 0.3
C=CCC(C)(C)F | C=CC=C(C)C.F | 57.0 ± 0.5 | 13.0 ± 0.5
C[C@H]1CC[C@@H](F)CP1 | CC1CC=CCP1.F | 61.3 ± 0.6 | 15.2 ± 0.6
CNC(=O)C(N)CF | C=C(N)C(=O)NC.F | 62.8 ± 0.6 | 7.6 ± 0.6
F[C@H]1ONC[C@@H]1Br | BrC1=CONC1.F | 63.2 ± 0.5 | 22.4 ± 0.5
F[C@]1(CCS)CC[C@H]1Cl | F.SCCC1=C(Cl)CC1 | 64.5 ± 0.6 | 18.7 ± 0.6
[N-]=[N+]=NCCC(F)F | F.[N-]=[N+]=NC/C=C\F | 69.4 ± 0.6 | 22.4 ± 0.6
C/C(F)=C\CB(S)N(C)S | C=C=CCB(S)N(C)S.F | 74.2 ± 0.7 | 30.1 ± 0.7
CC(N=[N+]=[N-])C(F)(F)F | CC(N=[N+]=[N-])=C(F)F.F | 80.3 ± 0.7 | 31.4 ± 0.6
CC1CCC(F)=NC1 | CC1CC=C=NC1.F | 86.7 ± 0.6 | 60.1 ± 0.6